Isomers, calculated energies in kcal/mol (gas phase, electronic energies; best shapes found)

isomer,energy
C=NOCC(=O)Cl,0.0
O=CC1(O)CN1Cl,11.6 ± 0.5
O=C1CON(Cl)C1,21.2 ± 0.5

---

isomer,energy
CC1(C)NC(C=S)=CC1O,0.0
CC(C)N/C(C=S)=C\C=O,6.0 ± 0.7
C=C(C)C(O)/C=C(\N)C=S,13.8 ± 0.7
C[C@]12C[C@H](/C(=C\S)N1)[C@@H]2O,16.4 ± 0.7
CC1(C)N[C@H](C=S)[C@H]2O[C@H]21,20.6 ± 0.7
CC1(C)[C@H](O)[C@H]1C(=N)C=S,23.4 ± 0.7
CC1(C)[NH+]=C(C=S)CC1[O-],38.8 ± 2.1

---

isomer,energy
CSC1(C)NCOCS1,0.0
CS/C(C)=N\COCS,8.9 ± 0.7
C=C(NCOCS)SC,13.1 ± 0.7

---

isomer,energy
C/N=N/C(N)(S)C(C)C,0.0
C=NNC(N)(S)C(C)C,0.0
CC(C)/C(N)=N\N(C)S,3.3 ± 0.6
CNN1SC1(N)C(C)C,13.2 ± 0.6
C/N=N/C([NH3+])([S-])C(C)C,15.9 ± 0.6
C/N=[NH+]/C(N)([S-])C(C)C,22.1 ± 0.6